Computed reactions, easiest found (gas phase, electronic energies; reactants and products apart; closed-shell steps only)

Reactions of ONC(F)(F)P1OS1

| product | barrier (kcal/mol) | reaction energy (kcal/mol) |
|---|---|---|
| O=P(=S)C(F)(F)NO | 25.7 ± 2.1 | -39.6 ± 0.6 |
| N=C(F)F.O=POS | 38.3 ± 0.6 | -51.4 ± 0.6 |
| N=C(F)F.OP1OS1 | 46.6 ± 2.2 | -52.1 ± 0.6 |
| O1PS1.[O-][NH+]=C(F)F | 62.0 ± 0.6 | 45.9 ± 0.6 |


Reactions of FC(=S)C1CC1.O[C@@H]1C[C@@H]1BS

| product | barrier (kcal/mol) | reaction energy (kcal/mol) |
|---|---|---|
| O[C@@H]1C[C@@H]1B(S)S[C@@H](F)C1CC1 | 17.6 ± 0.8 | -35.2 ± 0.8 |
| F.S=C(O[C@@H]1C[C@@H]1BS)C1CC1 | 37.6 ± 0.9 | -11.9 ± 0.8 |


Reactions of C/C(=C/O)N1CC(C)(F)C1

| product | barrier (kcal/mol) | reaction energy (kcal/mol) |
|---|---|---|
| C[C@@]1(F)CN[C@@](C)(C=O)C1 | 65.0 ± 0.7 | -29.2 ± 0.7 |
| C=C1CN(/C(C)=C\O)C1.F | 67.7 ± 0.7 | 23.9 ± 0.7 |


Reactions of C=C(C(C)=O)C(O)(S)Br

| product | barrier (kcal/mol) | reaction energy (kcal/mol) |
|---|---|---|
| Br.C=C(C(C)=O)C(O)=S | 14.4 ± 0.6 | 4.0 ± 0.6 |
| Br.C=C(C(C)=O)C(=O)S | 16.5 ± 0.6 | 1.3 ± 0.6 |
| C=C(C(C)=O)C(=O)Br.S | 45.9 ± 0.7 | 3.7 ± 0.6 |
| CC1=C(C(O)(S)Br)CO1 | 51.3 ± 0.6 | 23.1 ± 0.6 |